Lowest calculated barriers found (electronic energies, gas phase; reactants and products apart; closed-shell steps only)

Start: CC(=O)C[C@H]1[C@H]2[C@@H](C(F)F)[C@@H]12

| product | barrier (kJ/mol) | reaction energy (kJ/mol) | kind |
|---|---|---|---|
| CC(=O)CC1=CC(C(F)F)C1 | 258 ± 3 | -97 ± 3 |  |

Start: CNC(SN)=C(C)C

| product | barrier (kJ/mol) | reaction energy (kJ/mol) | kind |
|---|---|---|---|
| C/N=C(\SN)C(C)C | 252 ± 2 | -28 ± 2 | [1,3] hydrogen shift |
| CNC1(N)SC1(C)C | 335 ± 9 | -48 ± 2 |  |

Start: CC#CC=N.CC1N=C(O)S1

| product | barrier (kJ/mol) | reaction energy (kJ/mol) | kind |
|---|---|---|---|
| CC#C/C=N\C(O)=N/C(C)S | 177 ± 3 | -79 ± 3 |  |

Start: CN1[C@@H](Cl)[C@H]1N

| product | barrier (kJ/mol) | reaction energy (kJ/mol) | kind |
|---|---|---|---|
| C/N=C/C=N.Cl | 96 ± 2 | -13 ± 2 | loss of hydrogen chloride |
| CNC(Cl)C=N | 246 ± 2 | -66 ± 2 |  |
| C=NC(N)CCl | 257 ± 2 | -61 ± 2 |  |

Start: C/C=C/C=N/C.C/C=C/S

| product | barrier (kJ/mol) | reaction energy (kJ/mol) | kind |
|---|---|---|---|
| CC[C@H](/C=N/C)[C@H](C)C=S | 92 ± 3 | -81 ± 3 | addition |
| C/N=C/C[C@H](C)[C@H](C)C=S | 96 ± 3 | -84 ± 3 | addition |
| C=C[C@H](S)[C@@H](/C=C/C)NC | 144 ± 3 | -45 ± 3 | addition |
| C/C=C(/S)C(C)/C=C\NC | 155 ± 3 | -75 ± 3 | addition |
| C=N[C@H](/C=C/C)[C@@H](S)CC | 158 ± 3 | -72 ± 3 | addition |

Start: CCB(C)N(C)O

| product | barrier (kJ/mol) | reaction energy (kJ/mol) | kind |
|---|---|---|---|
| C=C.CBN(C)O | 241 ± 2 | 132 ± 2 | loss of ethylene |
| C=NB(C)CC.O | 275 ± 2 | -73 ± 2 | loss of water |
| C.CCB1ON1C | 282 ± 2 | 61 ± 2 | loss of methane |
| CCN(C)B(C)O | 340 ± 3 | -288 ± 2 |  |

Start: CC1CC=N[SiH2]1

| product | barrier (kJ/mol) | reaction energy (kJ/mol) | kind |
|---|---|---|---|
| CC1CC=[NH+][SiH-]1 | 299 ± 2 | 119 ± 2 | [1,2] hydrogen shift |
| CC1C=CN[SiH2]1 | 327 ± 2 | -9 ± 2 |  |
| C=CN[SiH2]C=C | 380 ± 2 | 55 ± 2 |  |
| CC([SiH3])CC#N | 381 ± 2 | 50 ± 2 |  |

Start: COC12N[S+]1[C-]2C

| product | barrier (kJ/mol) | reaction energy (kJ/mol) | kind |
|---|---|---|---|
| COC(=N)C(C)=S | 96 ± 9 | -121 ± 2 |  |
| CC1(C)SNC1=O | 192 ± 9 | -157 ± 2 |  |
| C=C=C(NS)OC | 280 ± 2 | 69 ± 2 |  |

Start: CS(=O)(=O)[C@H]1[C@H]2[C@H](C=O)[C@H]21

| product | barrier (kJ/mol) | reaction energy (kJ/mol) | kind |
|---|---|---|---|
| CS(=O)(=O)/C=C\C=C/C=O | 205 ± 3 | -101 ± 3 |  |
| C=S(=O)(O)C1C2C(C=O)C21 | 265 ± 3 | 195 ± 3 | [1,3] hydrogen shift |
| CS(=O)(O)=CC1C=C1C=O | 340 ± 3 | 206 ± 3 |  |

Start: COc1ccc([C@@H]2[C@H]3C[C@H]32)cc1

| product | barrier (kJ/mol) | reaction energy (kJ/mol) | kind |
|---|---|---|---|
| C=C/C=C/c1ccc(OC)cc1 | 243 ± 9 | -124 ± 2 |  |

Start: C#CC(N)CS

| product | barrier (kJ/mol) | reaction energy (kJ/mol) | kind |
|---|---|---|---|
| C=C=CN.C=S | 185 ± 2 | 112 ± 2 |  |
| C1SCC2[NH2+][C-]12 | 221 ± 2 | 100 ± 2 |  |
| NC1=CCSC1 | 226 ± 2 | -150 ± 2 |  |
| NC1C=CSC1 | 248 ± 2 | -135 ± 2 |  |
| C=C1SCC1N | 285 ± 9 | -75 ± 2 |  |
| C#CC(=C)N.S | 322 ± 2 | 64 ± 2 | loss of hydrogen sulfide |
| C#CCN.C=S | 329 ± 2 | 124 ± 2 |  |
| C#CC=N.[CH2-][SH2+] | 341 ± 2 | 359 ± 2 |  |
| C#CCC(N)S | 349 ± 2 | -6 ± 2 |  |
| C=C1NC1CS | 387 ± 2 | 24 ± 2 |  |

Start: NNCCl.O=CCC1CC1

| product | barrier (kJ/mol) | reaction energy (kJ/mol) | kind |
|---|---|---|---|
| OC(CC1CC1)NNCCl | 139 ± 3 | -70 ± 3 | addition |
| CC1CC1.NN(C=O)CCl | 288 ± 3 | -56 ± 3 |  |